Loss of carbon monoxide: 9 computed examples (electronic energies, gas phase; products apart; closed-shell steps only; from a machine-learned potential, ±0.6 kcal/mol)

reaction energy, barrier in kcal/mol
O=CC(=O)C1CN1 → O[C]C1CN1.[C-]#[O+]: 49, 63
C[C@H](F)[C@]1(N)CCBOC1=O → CC(F)C(=N)CCBO.[C-]#[O+]: 20, 62
N/C(CC1(Cl)CS1)=N\C=O → N=C(N)CC1(Cl)CS1.[C-]#[O+]: 11, 86
C=C(BC)C(=C)C=O → C=C=C(C)BC.[C-]#[O+]: 11, 48
CO[Si](C)(C=O)C(C)=O → CO[SiH](C)C(C)=O.[C-]#[O+]: -1, 40
C=C1C=C(C=O)C1=S → C=C1C=CC1=S.[C-]#[O+]: 1, 76
C[C@]1(N)CC[C@H](N)C1=O → CC(N)CCC=N.[C-]#[O+]: 20, 91
C=NC#CC=O → C#CN=C.[C-]#[O+]: 1, 80
CC(F)(CC=O)CCCS → CC(C)(F)CCCS.[C-]#[O+]: -3, 86